Computed reactions and their energies (electronic energies, gas phase; products apart; closed-shell steps only; from a machine-learned potential, ±0.6 kcal/mol)

# CC1(C)CCOC1=N
  CC(C)(C#N)CCO   reaction energy +6.3 kcal/mol
  CC(C)(C=N)CC=O   reaction energy +15.5 kcal/mol
  C=CC(C)(C)C(=N)O   reaction energy +12.1 kcal/mol
  CC1(C)CCOC=N1   reaction energy +6.0 kcal/mol
  CC(C)CCOC#N   reaction energy +22.3 kcal/mol

# CCC12OC=C1CO2
  CCC1=C(C=O)CO1   reaction energy -50.3 kcal/mol
  C#CC(=O)CC.C=O   reaction energy -23.2 kcal/mol